Computed reactions, easiest found (gas phase, electronic energies; reactants and products apart; closed-shell steps only; from a machine-learned potential, ±0.5 kcal/mol)

**CCBCC(=O)O**

| product | barrier (kcal/mol) | reaction energy (kcal/mol) | kind |
|---|---|---|---|
| C=C(O)OBCC | 14 | -2 | [1,3] shift of a group |
| C=C=O.CCBO | 19 | 6 | loss of ketene |
| CCB1CC(O)O1 | 48 | -12 |  |
| CCC1(O)CBO1 | 58 | -7 |  |
| CCBC=C=O.O | 64 | 21 | loss of water |

**CBC1CC1**

| product | barrier (kcal/mol) | reaction energy (kcal/mol) | kind |
|---|---|---|---|
| C=CCBC | 36 | -1 |  |
| CB1CCC1 | 49 | -5 |  |
| CB=CCC | 49 | 12 |  |
| B1[C@@H]2C[C@H]12.C | 69 | 34 | loss of methane |

**CSCBr.O=C(CS)CCl**

| product | barrier (kcal/mol) | reaction energy (kcal/mol) | kind |
|---|---|---|---|
| OC(CS)(CCl)CSCBr | 76 | -15 | addition |

**COCBc1ccc(OC)cc1**

| product | barrier (kcal/mol) | reaction energy (kcal/mol) | kind |
|---|---|---|---|
| COCB1C2=CC=C(OC)CC12 | 105 | 58 |  |
| COCB1C2=CCC(OC)=CC12 | 110 | 61 |  |

**C=N/C(=C/O)N(Cl)SN**

| product | barrier (kcal/mol) | reaction energy (kcal/mol) | kind |
|---|---|---|---|
| C=N/C(C=O)=N\SN.Cl | 3 | -25 | loss of hydrogen chloride |
| O/C=C1/NCNSN1Cl | 60 | -12 |  |

**C/[O+]=C(/O)CS**

| product | barrier (kcal/mol) | reaction energy (kcal/mol) | kind |
|---|---|---|---|
| C[OH+]C(=O)CS | 47 | 15 | [1,3] hydrogen shift |